Calculated reaction energies (gas phase, electronic energies; products apart; ±0.5 kcal/mol)

reaction, reaction energy (kcal/mol)
C1=C[C@H]2CN[C@@H]1S2 -> C1=C[C@@H]2S[C@@H]2CN1 | -6.3
C1=C[C@H]2CN[C@@H]1S2 -> C=N.c1ccsc1 | -0.2